[1,2] hydrogen shift: 10 computed examples (gas phase, electronic energies; closed-shell steps only; from a machine-learned potential)

(reaction energy; kcal/mol)
O=NC#CCF → [O-][N+]#C/C=C\F: -34.5 ± 0.4
N#CSC1=C=NC=C1 → N#CSC1=C=[NH+][C-]=C1: 17.1 ± 2.1
C#CCC#CNO → C#C/C=C\[C]NO: -0.8 ± 0.5
CO/C(Cl)=C/N → COC(Cl)[C]N: 28.7 ± 0.4
CC1=CNCC(N)(Cl)S1 → C[C@@H]1[C]NC[C@](N)(Cl)S1: 34.6 ± 0.6
BC#CN1C=COC1C → [BH2-]=C=C=[N+]1C[C]OC1C: 39.1 ± 0.6
CC[SiH2]N1CC1C → CC[SiH2][NH+]1[CH-]C1C: 50.9 ± 0.5
C[C@@H]1CCC[C@]1(C)/C=N\N → C[C@@H]1CCC[C@]1(C)/C=[NH+]\[NH-]: 19.5 ± 0.7
C=C1C=NCN1C → C=C1[C]NCN1C: 35.9 ± 0.5
C=Nc1ccsn1 → C=Nc1c[c-][sH+]n1: 75.4 ± 0.5